Calculated reactions, lowest barriers found (gas phase, electronic energies; reactants and products apart; closed-shell steps only)

product, barrier, reaction energy (kcal/mol)

From CSC1CCC(=O)C1=O
C=S.O=C1CCC=C1O	41 ± 1	23 ± 1
C=[S+]C1CCC(O)=C1[O-]	67 ± 1	43 ± 2
CS/C=C/CC(=O)C=O	75 ± 1	21 ± 1
CSC1=C(O)C(=O)CC1	76 ± 1	-8 ± 1
C=CC(SC)C(=O)C=O	77 ± 1	21 ± 1
CSC1CC=C(O)C1=O	77 ± 1	-2 ± 1
From C=CCBN.NOC(F)SBr
NBCCCNOC(F)SBr	82 ± 1	-18 ± 1
From CCCCBN
NB1CCCC1.[H][H]	61 ± 1	13 ± 1
CC1CCB1N.[H][H]	72 ± 1	34 ± 1
B=N.CCCC	80 ± 1	32 ± 1
CCCB(C)N	82 ± 1	-11 ± 1